Computed reactions and their energies (gas phase, electronic energies; products apart; closed-shell steps only; machine-learned potential, ±0.5 kcal/mol)

From NOC(O)O
1. NO.O=CO; energy change 4 kcal/mol  (loss of formic acid)
2. NOC=O.O; energy change 2 kcal/mol  (loss of water)
3. NOC(=O)O.[H][H]; energy change 9 kcal/mol  (loss of hydrogen)